Addition: 15 computed examples (gas phase, no zero-point energy; relative to separate molecules; closed-shell steps only; ±0.8 kcal/mol)

reaction energy, barrier in kcal/mol
C=CO.CC(OS(C)(=O)=O)c1ccc(Cl)cc1 | C=S(=O)(OC(C)O)OC(C)c1ccc(Cl)cc1 | 23 | 51
C=CC1NC1=S.OC#COCS | O=C=C(CCC1NC1=S)OCS | -55 | 16
CC/C=C(\C)F.O=CC(O)C=O | C=C(F)[C@H](CC)OC[C@@H](O)C=O | -6 | 42
C/C(F)=C/O.O=C=C1CCO1 | C=C(F)C(O)O/C=C1\CCO1 | -22 | 33
C1=C[C@@H]2C[C@H]12.CO/C(Br)=C\N | CO[C@H](Br)[C@H](N)[C@@H]1C=C2C[C@H]21 | 16 | 58
CBC.CCOS(C)(=O)=O | CCO[SH](C)(=O)OB(C)C | 8 | 24
CCOS(C)(=O)=O.O | CCOS(C)(=O)(O)O | 38 | 44
CCOS(C)(=O)=O.CNC | CCOS(C)(=O)(O)N(C)C | 47 | 52
C=CC=C.CCOS(C)(=O)=O | C=C=CCS(C)(=O)(O)OCC | 64 | 87
BrC1N=CON1.N/C=C/OCCl | N=C[C@H](OCCl)[C@H]1N[C@H](Br)NO1 | -14 | 35
C=C1NC1(N)S.C=CN(S)C=C | C=CN(S)CCSC1(N)NC1=C | -21 | 61
C=P.CCOS(C)(=O)=O | C=PO[SH](C)(=O)OCC | 27 | 56
CC(=O)O.COCCCOS(C)(=O)=O | C=S(=O)(OCCCOC)OC(C)(O)O | 52 | 54
CC(OS(C)(=O)=O)C(F)(F)F.[SiH4] | CC(O[SH](C)(=O)O[SiH3])C(F)(F)F | 14 | 45
C#CC(O)O.C/C=C(/S)CBr | C=CC(S)(CBr)C(=C)C(O)O | -35 | 34